Isomers, calculated energies in kJ/mol (gas phase, no zero-point energy; best shapes found; ±1.5 kJ/mol)

C[C@H]1CCC(=O)[C@H](C)O1  0
C/C=C(\O)CCC(C)=O  23
CC1=C(O)CCC(C)O1  28
C[C@H]1CC=C(O)[C@H](C)O1  34
C=CC(=O)CCC(C)O  43
C/C=C\CC(=O)C(C)O  43
C=CCCC(=O)C(C)O  47
C=C[C@H](C)O[C@@H](C)C=O  107